Isomers by computed energy, kJ/mol (gas phase, electronic energies; best shapes found)

C#CNC(=O)CPC < C#CN/C(O)=C\PC < C=[C-]/[NH+]=C(O)\C=P\C
0, 73 ± 2, 182 ± 9